Substituent effects on [R]C1C=CCOO1, calculated (gas phase, electronic energies; closed-shell steps only; lowest routes found)

R = dimethylamino: CN(C)C1C=CCOO1 → CN(C)C(O)/C=C\C=O

barrier, kcal/mol
O=C(O)C1C=CCOO1 → O=C/C=C\C(O)C(=O)O: 44.6 ± 2.0
FC(F)(F)C1C=CCOO1 → O=C/C=C\C(O)C(F)(F)F: 45.0 ± 2.1
NC1C=CCOO1 → NC(O)/C=C\C=O: 44.9 ± 2.1
C#CCC1C=CCOO1 → C#CCC(O)/C=C\C=O: 45.8 ± 2.0
COc1ccc(C2C=CCOO2)cc1 → COc1ccc(C(O)/C=C\C=O)cc1: 45.2 ± 2.1
C=C(C)C1C=CCOO1 → C=C(C)C(O)/C=C\C=O: 44.4 ± 2.0
C1=CC(C2CCC2)OOC1 → O=C/C=C\C(O)C1CCC1: 44.1 ± 2.0
C1=CC(c2ccco2)OOC1 → O=C/C=C\C(O)c1ccco1: 44.5 ± 2.1
COCC1C=CCOO1 → COCC(O)/C=C\C=O: 44.1 ± 2.0
CN(C)C1C=CCOO1 → CN(C)C(O)/C=C\C=O: 43.5 ± 2.1
C1=CCOOC1 → O=C/C=C\CO: 43.8 ± 2.0
NCC1C=CCOO1 → NCC(O)/C=C\C=O: 45.3 ± 2.1
Fc1ccc(C2C=CCOO2)cc1 → O=C/C=C\C(O)c1ccc(F)cc1: 44.6 ± 2.2
CC#CC1C=CCOO1 → CC#CC(O)/C=C\C=O: 46.2 ± 2.0
C1=CC(c2cccs2)OOC1 → O=C/C=C\C(O)c1cccs1: 44.9 ± 2.2
COC(=O)C1C=CCOO1 → COC(=O)C(O)/C=C\C=O: 44.9 ± 2.0
Clc1ccc(C2C=CCOO2)cc1 → O=C/C=C\C(O)c1ccc(Cl)cc1: 43.6 ± 2.2
Cc1ccc(C2C=CCOO2)cc1 → Cc1ccc(C(O)/C=C\C=O)cc1: 44.2 ± 2.1
[SiH3]C1C=CCOO1 → O=C/C=C\C(O)[SiH3]: 40.7 ± 2.1
NC(=O)C1C=CCOO1 → NC(=O)C(O)/C=C\C=O: 43.5 ± 2.1
FC(F)C1C=CCOO1 → O=C/C=C\C(O)C(F)F: 44.3 ± 2.1
O=C(O)CC1C=CCOO1 → O=C/C=C\C(O)CC(=O)O: 43.8 ± 2.0
C1=CC(Cc2ccccc2)OOC1 → O=C/C=C\C(O)Cc1ccccc1: 44.9 ± 2.1
CCC1C=CCOO1 → CCC(O)/C=C\C=O: 44.0 ± 2.0
OCC1C=CCOO1 → O=C/C=C\C(O)CO: 43.9 ± 2.0
ClCC1C=CCOO1 → O=C/C=C\C(O)CCl: 44.8 ± 2.1